Easiest reactions found, calculated (gas phase, no zero-point energy; reactants and products apart; closed-shell steps only; machine-learned potential)

**C=CCCCl.F**
- CC(F)CCCl: barrier 41.9 ± 0.4 kcal/mol; reaction energy -17.9 ± 0.4 kcal/mol
- FCCCCCl: barrier 48.8 ± 0.4 kcal/mol; reaction energy -13.7 ± 0.4 kcal/mol
- C=CCCF.Cl: barrier 57.0 ± 0.5 kcal/mol; reaction energy 6.0 ± 0.4 kcal/mol
- C=C(F)CCCl.[H][H]: barrier 98.0 ± 0.4 kcal/mol; reaction energy 22.3 ± 0.4 kcal/mol

---

**CCCl.F**
- CCF.Cl: barrier 57.2 ± 0.3 kcal/mol; reaction energy 5.7 ± 0.3 kcal/mol
- CCl.CF: barrier 107.3 ± 0.3 kcal/mol; reaction energy 15.6 ± 0.3 kcal/mol
- C.FCCl: barrier 108.8 ± 0.3 kcal/mol; reaction energy 11.3 ± 0.3 kcal/mol
- FCCCl.[H][H]: barrier 109.7 ± 0.3 kcal/mol; reaction energy 26.0 ± 0.3 kcal/mol
- CC(F)Cl.[H][H]: barrier 109.8 ± 0.4 kcal/mol; reaction energy 21.6 ± 0.3 kcal/mol

---

**F.FC(F)(F)OCCCl**
- Cl.FCCOC(F)(F)F: barrier 61.0 ± 0.6 kcal/mol; reaction energy 6.1 ± 0.6 kcal/mol

---

**CCCl.OO**
- CCOO.Cl: barrier 53.0 ± 0.4 kcal/mol; reaction energy 0.1 ± 0.3 kcal/mol